Isomers by computed energy, kJ/mol (electronic energies, gas phase; best shapes found)

CCC1(F)CSCO1 < C[C@@H]1CSCO[C@@H]1F < CC(CF)CSC=O < CC[C@@H]1SCO[C@@H]1F < C=C(C)C(F)OCS < [CH2-][SH+]CC(C)C(=O)F
0, 9 ± 2, 13 ± 2, 18 ± 2, 88 ± 2, 216 ± 2

C=C(F)/C(=C\C)OC < C=C/C(OC)=C(\C)F < COC1=CCC1(C)F
0, 3 ± 2, 4 ± 2

CCN/N=C/N < CCNNC=N < CC[NH2+]/N=[C-]/N
0, 4 ± 2, 173 ± 2

C=C1CPOC1N < NCC1=COPC1 < NCC12COP1C2 < NC/C(C=O)=C/P < NC/C(C=P)=C/O < NCC1C=[O+][P-]C1
0, 19 ± 2, 80 ± 2, 101 ± 2, 117 ± 2, 157 ± 9